Easiest reactions found, calculated (gas phase, no zero-point energy; relative to separate molecules; ±0.9 kcal/mol)

# CC1CN=NO1.FC1=COCS1

| product | barrier (kcal/mol) | reaction energy (kcal/mol) |
|---|---|---|
| C[C@@H]1C=NN([C@@H]2OCS[C@H]2F)O1 | 39.6 | -16.7 |
| C[C@@H]1C=NN([C@@]2(F)COCS2)O1 | 42.5 | -15.8 |